[R]CC(=O)CC(C)(C)C ([1,3] hydrogen shift): calculated barriers against R (gas phase, electronic energies; closed-shell steps only; lowest routes found; from a machine-learned potential)

R = acetoxy: CC(=O)OCC(=O)CC(C)(C)C → CC(=O)OC/C(O)=C/C(C)(C)C

barrier, reaction energy (eV)
azidocarbonyl: 3.24 ± 0.04, 0.43 ± 0.04
H: 3.13 ± 0.01, 0.52 ± 0.01
cyclopropyl: 3.14 ± 0.02, 0.46 ± 0.02
acetoxy: 3.17 ± 0.02, 0.40 ± 0.02
bromo: 3.20 ± 0.03, 0.38 ± 0.03